Isomers, calculated energies in kcal/mol (electronic energies, gas phase; best shapes found)

| isomer | energy |
|---|---|
| CC1(N)CCOO1 | 0.0 |
| C[C@H]1OO[C@@]1(C)N | 12.8 ± 0.5 |
| C=CC(C)(N)OO | 15.2 ± 0.5 |

| isomer | energy |
|---|---|
| CC1=C(N)C(=O)CC1PO | 0.0 |
| CC1=CCC(=O)C1(N)PO | 8.8 ± 0.7 |
| CC1=CC=C(O)C1(N)PO | 19.4 ± 0.7 |
| CC1=CC=C([O-])C1([NH3+])PO | 37.1 ± 0.7 |

| isomer | energy |
|---|---|
| C/C=C1/CN[C]C1C | 0.0 |
| C[C@H]1[C@@H]2CN[C][C@]12C | 3.1 ± 0.6 |
| CC#CNC/C=C/C | 5.1 ± 0.6 |
| CCC1CN=C=C1C | 29.6 ± 2.1 |

| isomer | energy |
|---|---|
| OC1=C/C(=C/[SiH3])PO1 | 0.0 |
| O=C(O)[C@H]1[C@@H]2[C@@H]([SiH3])P21 | 2.0 ± 0.6 |
| O=C(O)/C=C1\PC1[SiH3] | 8.6 ± 0.6 |
| O=C(O)C[C@]12[SiH2][C@H]1P2 | 12.3 ± 0.6 |
| O/C(=C/C1=[PH]=C1)O[SiH3] | 19.7 ± 0.6 |
| OC(O)=CC1=PC1[SiH3] | 25.6 ± 0.6 |
| OC(O)=C[C@]12[SiH2][C@H]1P2 | 34.5 ± 0.6 |

| isomer | energy |
|---|---|
| C=C(C)C(Cl)C(C)(C)N | 0.0 |
| CC(C)=C(Cl)C(C)(C)N | 3.4 ± 0.6 |
| C/C(Cl)=C(\C)C(C)(C)N | 3.7 ± 0.6 |

| isomer | energy |
|---|---|
| CC(=O)OC(=O)/C=C\S | 0.0 |
| CC(=O)O/C(O)=C/C=S | 6.0 ± 0.6 |
| C=C1OC(=O)C(CS)O1 | 12.6 ± 0.6 |
| CC(=O)OC(O)=C=CS | 37.3 ± 0.6 |